[R]C([O-])(C=C)C=C (ring closure (ring of 4)): computed barriers for 9 substituents R (gas phase, no zero-point energy; closed-shell steps only; lowest routes found; machine-learned potential)

R = dimethylamino: C=CC([O-])(C=C)N(C)C → C=CC1(N(C)C)[CH-]CO1

R,barrier / kJ/mol,reaction energy / kJ/mol
tert-butyl,224 ± 2,165 ± 2
dimethylamino,231 ± 3,168 ± 3
isopropenyl,223 ± 2,174 ± 2
fluoromethyl,252 ± 3,189 ± 2
dimethylphosphino,237 ± 3,189 ± 3
cyclobutyl,239 ± 2,177 ± 2
vinyl,224 ± 2,173 ± 1
trifluoromethyl,231 ± 3,186 ± 3
phenyl,225 ± 2,176 ± 2